Computed reactions, easiest found (gas phase, no zero-point energy; relative to separate molecules; products apart, ions in contact; closed-shell steps only; from a machine-learned potential)

# CC1=C(C)P1.CS/C(N)=C/O
* CC1=C(C)[P-]1.CSC(=[NH2+])CO, activation energy 118 ± 9 kJ/mol   ΔE 111 ± 9 kJ/mol  (hydrogen transfer between molecules)

---

# CSC(O)N=C=C=C=C(F)Cl
* CSC=O.N#CC=C=C(F)Cl, activation energy 87 ± 3 kJ/mol   ΔE -105 ± 3 kJ/mol
* CSC=O.N=C=C=C=C(F)Cl, activation energy 147 ± 4 kJ/mol   ΔE 19 ± 3 kJ/mol
* C=S.O/C=N/C=C=C=C(F)Cl, activation energy 152 ± 3 kJ/mol   ΔE 33 ± 3 kJ/mol
* CS/C(C#C/N=C/O)=C(/F)Cl, activation energy 165 ± 3 kJ/mol   ΔE -123 ± 3 kJ/mol  ([1,5] shift of a group)
* CS.O=CN=C=C=C=C(F)Cl, activation energy 197 ± 3 kJ/mol   ΔE 52 ± 3 kJ/mol  (loss of methanethiol)

---

# C[C@@H](/C(O)=C\N)[C@H](C)S
* CC/C(O)=C\N.CC=S, activation energy 318 ± 3 kJ/mol   ΔE 100 ± 3 kJ/mol
* CCC(C)S.NC=C=O, activation energy 388 ± 3 kJ/mol   ΔE 96 ± 3 kJ/mol

---

# N#CCC(O)C(=O)CCS
* C=C(O)C(O)CC#N.C=S, activation energy 194 ± 3 kJ/mol   ΔE 161 ± 3 kJ/mol
* N#CC[C@H]1O[C@]1(O)CCS, activation energy 221 ± 3 kJ/mol   ΔE 79 ± 3 kJ/mol
* C=C=N.O=CC(=O)CCS, activation energy 228 ± 3 kJ/mol   ΔE 191 ± 3 kJ/mol
* N#CCC(O)/C(O)=C/CS, activation energy 318 ± 3 kJ/mol   ΔE 39 ± 3 kJ/mol  ([1,3] hydrogen shift)
* N=C1CC(O)/C(=C\CS)O1, activation energy 323 ± 3 kJ/mol   ΔE 48 ± 3 kJ/mol
* C=S.CC(=O)C(O)CC#N, activation energy 350 ± 3 kJ/mol   ΔE 111 ± 3 kJ/mol

---

# FC1=NNCO1.NCC(Br)CCl
* ClCC(Br)CNC1=NNCO1.F, activation energy 123 ± 4 kJ/mol   ΔE -74 ± 4 kJ/mol
* OCN/N=C(/F)NCC(Br)CCl, activation energy 203 ± 4 kJ/mol   ΔE -65 ± 4 kJ/mol

---

# CSCB(C)C
* C.C[B-]1=C[S+]1C, activation energy 250 ± 2 kJ/mol   ΔE 142 ± 2 kJ/mol  (loss of methane)
* CCBCSC, activation energy 288 ± 2 kJ/mol   ΔE 60 ± 2 kJ/mol